Loss of acetylene: 10 computed examples (electronic energies, gas phase; products apart; closed-shell steps only; ±2 kJ/mol)

(barrier, reaction energy; kJ/mol)
C#CB(O)NN=C → C#C.C=NNB=O: 319, 167
C#CN(C=C)CC(=N)CC → C#C.C=C=NCC(=N)CC: 279, 96
C=CC(Cl)(CC)N=O → C#C.CC/C(Cl)=N/O: 256, 84
C=CC(F)(C=C)OC → C#C.C/C=C(\F)OC: 309, 159
C#CC(O)(Cl)Cl → C#C.O=C(Cl)Cl: 334, 4
C=COC1=CSC1 → C#C.O=C1CSC1: 241, 66
C#C[C@](C)(O)[C@@H](C)C(N)(N)S → C#C.CC(=O)C(C)C(N)(N)S: 335, 32
C=CCC(=C)SCCl → C#C.C=C(C)SCCl: 296, 157
C=CC1(CCN)C=CCC1 → C#C.NCCC1=CCCC1: 306, 147
C#CC(=O)C1CCNC1 → C#C.O=C=C1CCNC1: 363, 122